Computed barriers and reaction energies (gas phase, no zero-point energy; reactants and products apart; ±2 kJ/mol)

CC1P[NH:2]1.COC[C:1]#CN>>COC[C@H:1]([C]N)[N:2]1P[C@@H]1C
broken N2–H3; formed C1–N2, C1–H3
Ea = 201 kJ/mol, ΔE -25 kJ/mol

C[C:1]1([N:2](O)[SiH3:3])C(=[O:5])[CH2:4]1>>C/[C:1](C(=[CH2:4])[O:5][SiH3:3])=[N:2]\O
broken C1–C4, N2–Si3; formed Si3–O5
Ea = 41 kJ/mol, ΔE -185 kJ/mol

C[C:1]1(N([SiH3])[OH:2])C[C:3]1=O>>C/[C:1](C[CH:3]=O)=[N+](\[SiH3])[O-:2]
broken C1–C3, O2–H4; formed C3–H4
Ea = 145 kJ/mol, ΔE -103 kJ/mol

C[C:1]1([N:2]([OH:3])[SiH3:4])[CH2:5][C:6]1=O>>C[C:1](=[N:2][O:3][SiH3:4])[CH3:5].[O+]#[C-:6]
broken C1–C6, N2–Si4, O3–H7, C5–C6; formed O3–Si4, C5–H7
Ea = 206 kJ/mol, ΔE -205 kJ/mol

CC1(N([SiH3])[OH:1])C[C:2]1=[O:3]>>C[C@@]12C[C@:2]1([OH:3])[O:1]N2[SiH3]
broken O1–H4; formed O1–C2, O3–H4
Ea = 232 kJ/mol, ΔE 25 kJ/mol